Computed reactions, easiest found (gas phase, no zero-point energy; products apart; from a machine-learned potential)

From CCC1(CN)ONCN1O

| product | barrier (kcal/mol) | reaction energy (kcal/mol) | kind |
|---|---|---|---|
| C=[NH+][O-].CC/C(CN)=N\O | 34.8 ± 0.7 | 21.6 ± 0.7 | retro-[3+2] cycloaddition |
| CCC1(CN)ONC[NH+]1[O-] | 52.4 ± 0.7 | 17.4 ± 0.7 | [1,2] hydrogen shift |
| CCC(=O)CN.NCN=O | 61.7 ± 2.2 | -9.8 ± 0.7 |  |
| CCC(O)(CN)N(O)C=N | 65.1 ± 2.1 | -35.4 ± 0.7 |  |
| C1=NN1.CCC(=O)CN.O | 92.2 ± 0.7 | 8.0 ± 0.7 |  |
| CCC(CN)ONCN=O | 98.8 ± 0.7 | 23.3 ± 0.7 |  |

From C=N[C@H](C)[C@@](N)(S)NC

| product | barrier (kcal/mol) | reaction energy (kcal/mol) | kind |
|---|---|---|---|
| C=N[C@H](C)[C@@](N)([S-])[NH2+]C | 29.9 ± 0.6 | 12.3 ± 0.6 | [1,3] hydrogen shift |
| C=N[C@H](C)[C@@]([NH3+])([S-])NC | 31.9 ± 0.6 | 16.9 ± 0.6 | [1,3] hydrogen shift |
| C/C=N/C.CNC(=N)S | 50.4 ± 0.7 | 5.5 ± 0.6 |  |
| C/C=N\C.C/N=C(/N)S | 51.4 ± 0.6 | 9.6 ± 0.6 |  |
| C/C=N\C.CNC(=N)S | 58.9 ± 0.6 | 9.1 ± 0.6 |  |
| C=NC(C)/C(S)=N/C.N | 59.1 ± 0.6 | 8.4 ± 0.6 | loss of ammonia |